Loss of propene: 12 computed examples (electronic energies, gas phase; closed-shell steps only; machine-learned potential)

(barrier; kcal/mol)
CO/C(Cl)=C/CC(C)C | C=CC.C=CC(Cl)OC | 64 ± 1
C#CC(C)(N)CNOC(C)C | C#CC(C)(N)CNO.C=CC | 71 ± 1
C=CC[C@]1(CC)[C@@H](Cl)[Si@@H]1Cl | C/C=C1\[C@@H](Cl)[Si@@H]1Cl.C=CC | 60 ± 1
C=C(C)C(N)CBr | C=CC.N=CCBr | 81 ± 2
CCCON=C(C)C | C=CC.CC(C)N=O | 65 ± 1
C=CCOC(O)OC | C=CC.COC(=O)O | 49 ± 1
C=CC[C@]1(CC)[C@@H](Cl)[Si@@H]1Cl | C=CC.CCC1=C(Cl)[SiH]1Cl | 54 ± 1
CC(C)N(CCl)C(=O)Cl | C=CC.O/C(Cl)=N/CCl | 58 ± 1
CC(C)C(C)N=C=N | C/C=N/C=N.C=CC | 66 ± 1
C=C=C(SC(=C)C)C(C)CC | C#CC(=S)C(C)CC.C=CC | 72 ± 1
CCCOC(=O)CC(C)(C)C | C=CC.CC(C)(C)CC(=O)O | 55 ± 1
C#CCNC(C)C | C#CCN.C=CC | 74 ± 1